Lowest calculated barriers found (electronic energies, gas phase; relative to separate molecules; from a machine-learned potential, ±0.8 kcal/mol)

# C/C=N\CC#N.NCC1C=C1

| product | reaction energy (kcal/mol) | barrier (kcal/mol) | kind |
|---|---|---|---|
| C[C@H](/N=C/C#N)[C@@H]1C[C@H]1CN | -53.4 | 22.8 | addition |
| C[C@H](/N=C\C#N)[C@@H]1C[C@H]1CN | -52.7 | 24.6 | addition |